Calculated barriers (gas phase, no zero-point energy; relative to separate molecules; machine-learned potential, ±0.8 kcal/mol)

**C=NC1CS1.O=C(Br)C1CO1**
  Br/C(OCNC1CS1)=C1/CO1   barrier 40 kcal/mol
  O[C@](Br)(C/N=C1\CS1)[C@@H]1CO1   barrier 46 kcal/mol
  O[C@](Br)(C/N=C1\CS1)[C@H]1CO1   barrier 47 kcal/mol
  C=NC1C[S+]1CC([O-])C(=O)Br   barrier 48 kcal/mol